Calculated barriers (electronic energies, gas phase; relative to separate molecules; machine-learned potential, ±0.8 kcal/mol)

# C1=CCC=C1.N#CCN=C=N

| product | barrier (kcal/mol) | kind |
|---|---|---|
| N#C/C=N\C(=N)C1CC=CC1 | 33 | addition |